Calculated barriers (gas phase, electronic energies; closed-shell steps only; ±0.6 kcal/mol)

reactant: CC(C)OC1CNC1
product: C=CC.OC1CNC1
barrier: 69.8 kcal/mol

reactant: CC(C)OC1CNC1
product: C1=CNC1.CC(C)O
barrier: 80.2 kcal/mol

* * *

reactant: OB(O)c1cc[nH]n1
product: OB(O)c1ccn[nH]1
barrier: 51.4 kcal/mol

reactant: OB(O)c1cc[nH]n1
product: OB(O)C1=CCN=N1
barrier: 55.6 kcal/mol

reactant: OB(O)c1cc[nH]n1
product: OB(O)C1=N[NH2+][C-]=C1
barrier: 90.7 kcal/mol